Easiest reactions found, calculated (gas phase, electronic energies; products apart; closed-shell steps only; machine-learned potential)

Start: C=C(C)C(=C)/C=C/[SiH3]

| product | reaction energy (kcal/mol) | barrier (kcal/mol) | kind |
|---|---|---|---|
| CC1=C(/C=C/[SiH3])CC1 | 5 ± 1 | 42 ± 1 | ring closure (ring of 4) |
| C=C(C)C1=CC([SiH3])C1 | 6 ± 1 | 42 ± 1 | ring closure (ring of 4) |
| C=C(C)C(=C)C1C[SiH2]1 | 10 ± 1 | 67 ± 2 |  |
| C#C[SiH3].C=C=C(C)C | 45 ± 1 | 70 ± 1 |  |

* * *

Start: C=C(/C=C/F)CN

| product | reaction energy (kcal/mol) | barrier (kcal/mol) | kind |
|---|---|---|---|
| NCC1=CC(F)C1 | 7 ± 1 | 41 ± 1 | ring closure (ring of 4) |
| C#CC(=C)CN.F | 25 ± 1 | 79 ± 1 | loss of hydrogen fluoride |

* * *

Start: C=C(/C=C/CC(C)=O)CO

| product | reaction energy (kcal/mol) | barrier (kcal/mol) | kind |
|---|---|---|---|
| CC(=O)CC1C=C(CO)C1 | 9 ± 1 | 46 ± 1 | ring closure (ring of 4) |
| C=C/C=C/CC(C)=O.C=O | 20 ± 1 | 92 ± 1 | loss of formaldehyde |

* * *

Start: C=C/C=C\S(C)=O

| product | reaction energy (kcal/mol) | barrier (kcal/mol) | kind |
|---|---|---|---|
| C[S+]1[CH-]C=CCO1 | 19 ± 1 | 31 ± 1 | ring closure (ring of 6) |
| CS/C=C\CC=O | -23 ± 1 | 65 ± 1 |  |

* * *

Start: C=C/C=C/CC#N

| product | reaction energy (kcal/mol) | barrier (kcal/mol) | kind |
|---|---|---|---|
| N#CCC1C=CC1 | 11 ± 1 | 46 ± 1 | ring closure (ring of 4) |
| C/C=C\C=C\C#N | -3 ± 1 | 73 ± 1 | [1,5] hydrogen shift |
| C/C=C\C=C/C#N | -3 ± 1 | 74 ± 1 | [1,5] hydrogen shift |
| C=C/C=C/C1C=N1 | 42 ± 1 | 76 ± 2 |  |
| C=CC1C=CC=N1 | 6 ± 1 | 78 ± 2 |  |
| C/C=C/C=C\C#N | -4 ± 1 | 85 ± 1 | [1,5] hydrogen shift |
| C#CC=C.C=C=N | 64 ± 1 | 87 ± 1 |  |
| C=CC1=CC[C]N1 | 35 ± 1 | 92 ± 1 |  |

* * *

Start: C=CC(=C)C(=C)C

| product | reaction energy (kcal/mol) | barrier (kcal/mol) | kind |
|---|---|---|---|
| C=CC1=C(C)CC1 | 4 ± 1 | 42 ± 1 | ring closure (ring of 4) |
| C=C(C)C1=CCC1 | 5 ± 1 | 42 ± 1 | ring closure (ring of 4) |
| C=C1CCCC1=C | -14 ± 1 | 72 ± 2 |  |
| C#C.C=C=C(C)C | 53 ± 1 | 82 ± 1 | loss of acetylene |

* * *

Start: C=CC(=C)C(F)(F)F

| product | reaction energy (kcal/mol) | barrier (kcal/mol) | kind |
|---|---|---|---|
| FC(F)(F)C1=CCC1 | 9 ± 1 | 45 ± 1 | ring closure (ring of 4) |
| C=CC1(F)CC1(F)F | 30 ± 1 | 89 ± 1 |  |
| FC/C=C1/CC1(F)F | 39 ± 1 | 97 ± 2 |  |

* * *

Start: C=C(N)/C=C/C(C)C

| product | reaction energy (kcal/mol) | barrier (kcal/mol) | kind |
|---|---|---|---|
| CC(=N)/C=C/C(C)C | -4 ± 1 | 64 ± 1 | [1,3] hydrogen shift |
| CC(C)=C/C=C(\C)N | -3 ± 1 | 71 ± 1 | [1,5] hydrogen shift |
| [CH-]=C([NH3+])/C=C/C(C)C | 69 ± 1 | 74 ± 1 | [1,3] hydrogen shift |
| C=C([NH3+])/[C-]=C/C(C)C | 76 ± 1 | 80 ± 1 | [1,3] hydrogen shift |

* * *

Start: C=C(/C=C/N(C)C)S(C)(=O)=O

| product | reaction energy (kcal/mol) | barrier (kcal/mol) | kind |
|---|---|---|---|
| C=C(/C=C/N(C)C)S(=C)(=O)O | 48 ± 1 | 63 ± 1 | [1,3] hydrogen shift |
| C[N+](C)=CC1CC1=S(C)(=O)[O-] | 44 ± 1 | 82 ± 1 | ring closure (ring of 3) |

* * *

Start: C=C/C=C/C#CC

| product | reaction energy (kcal/mol) | barrier (kcal/mol) | kind |
|---|---|---|---|
| CC#CC1C=CC1 | 15 ± 1 | 45 ± 1 | ring closure (ring of 4) |
| CC1=C=CC=CC1 | 14 ± 1 | 71 ± 2 | ring closure (ring of 6) |
| C=C=C=CCC=C | 18 ± 1 | 77 ± 1 | [1,5] hydrogen shift |
| CC=C=CC1C=C1 | 40 ± 1 | 103 ± 1 |  |

* * *

Start: C=C(/C=C/O)CC#N

| product | reaction energy (kcal/mol) | barrier (kcal/mol) | kind |
|---|---|---|---|
| C=C(CC#N)CC=O | -5 ± 1 | 62 ± 1 | [1,3] hydrogen shift |
| C=C=CC(O)N=C=C | 46 ± 1 | 67 ± 1 | [3,3] sigmatropic shift |
| C=C1C[C]NC1C=O | 36 ± 1 | 73 ± 1 |  |
| C/C(=C\C=O)CC#N | -7 ± 1 | 77 ± 1 | [1,5] hydrogen shift |

* * *

Start: C=C(/C=C/CC#N)C(=O)OC

| product | reaction energy (kcal/mol) | barrier (kcal/mol) | kind |
|---|---|---|---|
| COC(=O)C1=CC(CC#N)C1 | 9 ± 1 | 44 ± 1 | ring closure (ring of 4) |
| CC1(/C=C/CC#N)COC1=O | 0 ± 1 | 65 ± 1 |  |